Calculated reaction energies (gas phase, electronic energies; products apart; closed-shell steps only; ±0.5 kcal/mol)

{
 "reactant": "O=C(O)COC(=O)CC(=O)OO",
 "reactions_kcal_mol": [
  {
   "product": "O=C(CC1(O)OCC(=O)O1)OO",
   "reaction_energy": 7
  },
  {
   "product": "O=C1C=C(OO)OC(O)(O)CO1",
   "reaction_energy": 36
  },
  {
   "product": "O=C(/C=C1/OCC(O)(O)O1)OO",
   "reaction_energy": 24
  },
  {
   "product": "O=C(O)COC(=O)/C=C(\\O)OO",
   "reaction_energy": 13,
   "type": "[1,3] hydrogen shift"
  },
  {
   "product": "O=C(O)CO.O=C=CC(=O)OO",
   "reaction_energy": 32
  },
  {
   "product": "O=C(CC(=O)OC=C(O)O)OO",
   "reaction_energy": 26,
   "type": "[1,3] hydrogen shift"
  },
  {
   "product": "COC(=O)CC(=O)OO.O=C=O",
   "reaction_energy": -6,
   "type": "loss of carbon dioxide"
  }
 ]
}
{
 "reactant": "O=C(COP(=O)(O)O)OCC1CC1",
 "reactions_kcal_mol": [
  {
   "product": "O=P1(O)OCC(O)(OCC2CC2)O1",
   "reaction_energy": 16
  },
  {
   "product": "O=P(O)(O)O/C=C(\\O)OCC1CC1",
   "reaction_energy": 28
  },
  {
   "product": "C=C(C)COC(=O)COP(=O)(O)O",
   "reaction_energy": -7
  }
 ]
}